Isomers by computed energy, kcal/mol (electronic energies, gas phase; best shapes found; ±0.6 kcal/mol)

C=C(O)C=C=CCOC  0.0
COC1C=C1/C=C(\C)O  8.9
COC1=CC/1=C/C(C)O  22.8

---

C/N=C1\C[C@H](F)C[C@@H]1C  0.0
CN[C@]1(F)C=CC[C@@H]1C  1.4
CC1=C(F)N(C)CCC1  4.2
C=CCC(C)/C(F)=N/C  11.3
C=CC/C(C)=C(/F)NC  22.7
C=CCN(C)/C(F)=C\C  29.3

---

C=C(C)CNC(C)=N  0.0
C=C1CNC(C)(N)C1  0.2
C=C(CN)CC(C)=N  7.0
C=C(C)CNC(=C)N  9.9
C[C@]12CN1[C@@](C)(N)C2  23.7

---

C=C1CCC(C(C)(C)C)=N1  0.0
C=C(N=C=CC)C(C)(C)C  31.4
C#C/N=C(\CC)C(C)(C)C  38.2
C=C=NC1(C(C)(C)C)CC1  38.9

---

C=NC(/C=C/CS)=N\N  0.0
C/N=C(/C=C/CS)N=N  8.4
C=N[C-](/C=C/CS)[NH+]=N  20.2

---

CC(=O)/C=[NH+]/C(C)(C)C  0.0
CC(C)(C)[NH2+]/C=C\C=O  5.8
CC(C)(C)/[NH+]=C/C1CO1  21.3
CC(C)C/[NH+]=C/C1CO1  26.8